Isomers by computed energy, kcal/mol (gas phase, no zero-point energy; best shapes found; ±0.7 kcal/mol)

| isomer | energy |
|---|---|
| CC(=O)OC(CC(N)=O)C(F)F | 0 |
| CC(=O)OC(CC(=N)O)C(F)F | 13 |
| C=C(O)OC(CC(N)=O)C(F)F | 30 |

| isomer | energy |
|---|---|
| C/C(S)=C(\F)NBS | 0 |
| CC(S)/C(F)=N/BS | 2 |
| CC(S)(BS)C(=N)F | 18 |
| C[C-]1[SH+]SBNC1F | 30 |
| CC(=S)/C(F)=[NH+]/[BH2-]S | 35 |

| isomer | energy |
|---|---|
| CC/C(N)=N/NSN/C=N\C | 0 |
| C=N[C@@H]1NSNN[C@]1(N)CC | 6 |
| C=N[C@@H]1NSN[N-][C@]1([NH3+])CC | 55 |

| isomer | energy |
|---|---|
| Cn1cnc(F)c1C(N)N | 0 |
| CN1CN=C(F)C1=C(N)N | 11 |
| CN1C=N[C@@]2(F)[C@@H]1C2(N)N | 29 |
| CN1C[N-]C(F)=C1C(=N)[NH3+] | 50 |

| isomer | energy |
|---|---|
| C=C[BH2-]C#[N+]C(C)=C(C)C | 0 |
| CC(C)=C(C)/N=C1\BCC1 | 7 |
| B=CC/C=N/C(C)=C(C)C | 25 |

| isomer | energy |
|---|---|
| C#CCCC(OC(C)=O)S(C)(=O)=O | 0 |
| C#CCCC(OC(C)=O)S(=C)(=O)O | 44 |
| C#CCCC(OC(C)=O)=S(C)(=O)O | 48 |
| C#CCCC1OC(C)(O)OS1(=C)=O | 52 |

| isomer | energy |
|---|---|
| C=N/C(=C/CC)C(C)=N | 0 |
| C/N=C(/C(C)=N)C1CC1 | 6 |
| C=C([NH-])/C(=[NH+]/C)C1CC1 | 43 |

| isomer | energy |
|---|---|
| CN1CSC(=O)C1=S | 0 |
| CN(C=S)C(=S)C=O | 21 |
| CN(C=S)C(S)=C=O | 33 |
| CN1CSSC1=C=O | 34 |
| C=NCSSC#CO | 67 |

| isomer | energy |
|---|---|
| COCC(CN)OC(C)=O | 0 |
| COC[C@@H]1CN[C@@](C)(O)O1 | 7 |
| C=C(O)OC(CN)COC | 29 |
| COC[C-](C[NH3+])OC(C)=O | 54 |

| isomer | energy |
|---|---|
| CSCC(C)(O)OC(C)=O | 0 |
| CSCC(C)(O)OCC=O | 28 |
| CSC[C@@](C)(O)O[C@@H]1CO1 | 45 |